Loss of hydrogen bromide, calculated (electronic energies, gas phase; products apart; closed-shell steps only; ±0.02 eV)

barrier, reaction energy in eV
CC(Br)N(C)CC=N>>Br.C=CN(C)CC=N  1.07  +1.04
C=C(CCl)C(Cl)(Br)CCC>>Br.C=C(CCl)/C(Cl)=C/CC  1.91  +0.63
ClCC1=CC1Br>>Br.ClC=C1C=C1  1.51  +1.23
CC1(Br)CCCP1>>Br.C=C1CCCP1  1.72  +0.90
C[C@@]1(Br)CC[C@H](O)C1=N>>Br.CC1=CCC(O)C1=N  1.96  +0.64
C/C=C1/N=CCC1Br>>Br.C=CC1=CCC=N1  1.65  +0.80
CC1(Br)CCCP1>>Br.CC1=PCCC1  1.67  +0.66
C=C(Br)/C=C(/C)CC>>Br.C=C=C/C(C)=C/C  1.93  +1.20
CPC1(Br)CCCN(C)O1>>Br.CPC1=CCCN(C)O1  1.31  +0.84
CC/C(Br)=C(/Cl)OC>>Br.CC=C=C(Cl)OC  3.29  +1.40
C/C(Br)=C(/O)C(C)Br>>Br.C=C(Br)/C(O)=C/C  1.71  +0.98
C#CC(C)(F)Br>>Br.C#CC(=C)F  2.20  +0.77